Calculated reactions (gas phase, electronic energies; from a machine-learned potential)

From C[C@]1([SiH3])C(=S)OCC[C@@H]1P

| product | barrier (kJ/mol) |
|---|---|
| CC(=C=S)C(P)CCO[SiH3] | 164 ± 3 |
| C/C([SiH3])=C(\S)OCCC=P | 210 ± 3 |
| C[C@@]1([SiH3])[C@@H]2CCO[C@@]1(S)P2 | 262 ± 3 |
| C[C@]([SiH3])(C=S)[C@@H](P)CC=O | 289 ± 3 |

From C=C(C)[C@H](O)[C@H](C)O[SiH3]

| product | barrier (kJ/mol) |
|---|---|
| C=C(C)[C@@H]1O[SiH2]O[C@H]1C.[H][H] | 162 ± 3 |
| C=CO[SiH3].CC(C)=CO | 255 ± 3 |
| C[C@H](O[SiH3])[C@H]1OC1(C)C | 293 ± 3 |
| C=C(C)/C(O)=C\C.O[SiH3] | 293 ± 3 |
| C=CC(O)C(=C)C.O[SiH3] | 301 ± 3 |
| C=C(C)CC(C)O[SiH2]O | 304 ± 3 |
| C=C(C)/C=C(\C)O[SiH3].O | 320 ± 3 |

From O=C=C1CC=CC1O

| product | barrier (kJ/mol) |
|---|---|
| O=C/C=C\CC#CO | 211 ± 1 |
| O=C=CC/C=C\C=O | 247 ± 1 |
| O=CC1=C(O)C=CC1 | 267 ± 2 |
| O.O=C=C1C=CC=C1 | 268 ± 2 |
| OC1C=CC=C1.[C-]#[O+] | 306 ± 8 |
| O=C=C1CC[C@H]2O[C@@H]12 | 311 ± 1 |